Calculated barriers (gas phase, electronic energies; relative to separate molecules; closed-shell steps only)

**C=C(CC)C(N)(S)C#CO**

| product | barrier (kcal/mol) |
|---|---|
| C=C(CC)C([NH3+])([S-])C#CO | 30.8 ± 0.7 |
| C=C(CC)C(=N)C#CO.S | 31.8 ± 0.7 |
| C=C(CC)C([NH3+])(S)C#C[O-] | 37.0 ± 0.7 |
| CC[C@]12CC(O)=C1[C@]2(N)S | 50.6 ± 0.7 |


**C[SiH2]C(O)O.OCC1C=C1S**

| product | barrier (kcal/mol) |
|---|---|
| C[Si@H](C(O)O)[C@@]1(S)C[C@H]1CO | 41.8 ± 0.8 |
| C[SiH2][C@H](O)O[C@@]1(S)C[C@@H]1CO | 46.3 ± 0.8 |


**FC1=CON1.OC1=[BH-]C1=[SH+]**

| product | barrier (kcal/mol) |
|---|---|
| O/C(C(=S)BF)=C1/CON1 | 25.0 ± 0.7 |
| O=C1[BH-]2[SH+]C21C1(F)CON1 | 34.9 ± 0.8 |
| FC1(OC2=[BH-]C2=[SH+])CON1 | 35.4 ± 0.7 |
| O=C=[BH-]C(=[SH+])[C@H]1ON[C@@H]1F | 39.6 ± 0.7 |


**CCCC(N)C(C)=O**

| product | barrier (kcal/mol) |
|---|---|
| C/C(O)=C/N.C=CC | 60.4 ± 0.6 |
| CCC[C@H]1N[C@@]1(C)O | 60.6 ± 0.6 |
| CC/C=C/C(C)=O.N | 68.6 ± 0.6 |
| CC/C=C\C(C)=O.N | 69.4 ± 0.6 |
| CCC/C(N)=C(\C)O | 77.9 ± 0.6 |
| CCC(N)CC(C)=O | 108.9 ± 0.6 |


**C[BH-](C)[O+]1CC1CN=C=O**

| product | barrier (kcal/mol) |
|---|---|
| CB(C)OC(C)CN=C=O | 42.9 ± 0.7 |


**CC1(/C=C/O)C=CCC1**

| product | barrier (kcal/mol) |
|---|---|
| C[C@]12CC[C@@H]3[C@H](O)[C@H]1[C@@H]32 | 54.2 ± 0.5 |
| C[C@]12CCC[C@H]1[C@H]2C=O | 59.0 ± 0.4 |
| CC1(CC=O)C=CCC1 | 62.7 ± 0.4 |
| C#CO.CC1=CCCC1 | 81.5 ± 0.4 |
| C#CC1(C)C=CCC1.O | 83.0 ± 0.4 |


**C#CC(C)Cl.[SiH4]**

| product | barrier (kcal/mol) |
|---|---|
| C=C([SiH3])C(C)Cl | 47.5 ± 0.4 |
| CC(Cl)/C=C\[SiH3] | 48.0 ± 0.4 |
| CC(Cl)/C=C/[SiH3] | 51.4 ± 0.4 |
| C#CC(C)([SiH3])Cl.[H][H] | 74.5 ± 0.4 |


**N/C=C1\ONC=C1O**

| product | barrier (kcal/mol) |
|---|---|
| N=C/C(O)=C(\[O-])C=[NH2+] | 18.5 ± 2.1 |


**C=CB([SiH3])CC**

| product | barrier (kcal/mol) |
|---|---|
| C=CBCC[SiH3] | 23.8 ± 0.5 |
| CCBC1C[SiH2]1 | 35.3 ± 0.4 |
| CCB1[SiH2]C1C | 43.1 ± 0.4 |
| C/C=B/[SiH3].C=C | 56.0 ± 0.5 |


**C=CC1=NC[C@H](Cl)[C@H]1CO**

| product | barrier (kcal/mol) |
|---|---|
| Cl[C@H]1CN=C2CCOC[C@@H]21 | 62.9 ± 0.7 |
| C=CC1=NCC(Cl)C1.C=O | 96.4 ± 0.7 |


**C[Si](C)(C)C(Cl)C[N+](=O)[O-]**

| product | barrier (kcal/mol) |
|---|---|
| C=C(Cl)[Si](C)(C)C.O=NO | 47.6 ± 0.7 |
| C=CCl.C[Si](C)(C)ON=O | 50.8 ± 0.7 |
| C[Si](C)(C)C(Cl)CON=O | 64.3 ± 0.7 |
| C[Si](C)(C)C(Cl)/C=[N+](/[O-])O | 70.3 ± 0.7 |


**C=CC(=C)NC.N#COC1=NS1**

| product | barrier (kcal/mol) |
|---|---|
| CNC1=CCN2SC2(OC#N)C1 | 4.5 ± 0.9 |
| C=CC(=C)N(C)C(=N)OC1=NS1 | 33.2 ± 0.8 |